Computed reactant, transition state and product (gas phase, electronic energies; ±3 kJ/mol)

CCSCOC(=O)C#CCl → C=O.CCSC(Cl)=C=C=O (loss of formaldehyde)

Reactant (Å):
C -2.06 1.78 0.78
C -1.54 0.39 1.06
S -1.01 -0.52 -0.41
C 0.48 0.39 -0.82
O 1.50 0.28 0.18
C 2.23 -0.85 0.26
O 2.99 -1.03 1.17
C 2.08 -1.81 -0.82
C 2.01 -2.66 -1.68
Cl 1.92 -3.80 -2.83
H -1.28 2.43 0.38
H -2.43 2.24 1.70
H -2.88 1.75 0.06
H -0.71 0.40 1.77
H -2.32 -0.24 1.48
H 0.29 1.45 -0.88
H 0.83 0.02 -1.78

Transition state (Å), 147 kJ/mol above it:
C -2.46 0.54 0.15
C -1.44 -0.58 0.32
S -0.06 -0.30 -0.83
C 1.03 1.28 0.19
O 2.11 0.77 0.67
C 2.91 0.00 -0.61
O 3.68 0.68 -1.19
C 2.42 -1.28 -0.49
C 1.13 -1.56 -0.48
Cl 0.45 -3.11 -0.08
H -2.03 1.51 0.39
H -3.29 0.36 0.83
H -2.84 0.57 -0.87
H -1.02 -0.63 1.32
H -1.85 -1.55 0.06
H 0.27 1.55 0.92
H 1.10 1.93 -0.68

Product (Å), at 48 kJ/mol:
C -2.84 0.11 -0.18
C -1.72 -0.89 0.08
S -0.21 -0.24 -0.70
C 1.71 2.01 0.89
O 2.48 1.25 1.42
C 3.04 -0.19 -1.15
O 3.82 0.56 -1.58
C 2.32 -1.15 -0.65
C 1.05 -1.37 -0.33
Cl 0.59 -2.85 0.46
H -2.61 1.08 0.25
H -3.75 -0.26 0.27
H -3.01 0.23 -1.25
H -1.53 -1.01 1.15
H -1.94 -1.86 -0.35
H 0.79 2.35 1.38
H 1.91 2.41 -0.12

Changing bonds at start, saddle and product (Å; atoms numbered as listed): S3–C4 1.79, 2.17, 3.36; O5–C6 1.35, 1.70, 3.00; S3–C9 3.91, 1.77, 1.74